Isomers, calculated energies in kcal/mol (gas phase, electronic energies; best shapes found)

CCC1CNC(C)=N1 < CC/C(C)=N/C(C)=N < C=C1NCC(CC)N1 < C/C=C/CNC(C)=N < CC/C=N/C(C)=N\C < CCC1=[NH+][C-](C)NC1
0.0, 9.7 ± 0.6, 12.3 ± 0.6, 13.9 ± 0.6, 20.9 ± 0.6, 48.9 ± 0.6

---

CBC(C)(C=O)C1CCC1 < BCC(=O)C(C)C1CCC1 < BC(C)(C(C)=O)C1CCC1 < BCC(C)(C=O)C1CCC1 < C[BH2-]C(C)(C#[O+])C1CCC1
0.0, 2.8 ± 0.7, 6.7 ± 0.7, 10.8 ± 0.7, 18.7 ± 0.7

---

C[C@H]1[C@@H](O)CS[C@@H]1C < CC(=O)[C@H](C)[C@@H](C)S < C[C@H]1S[C@](C)(O)[C@@H]1C < C=C(O)[C@H](C)[C@@H](C)S < C=C[C@@H](C)[C@@](C)(O)S
0.0, 3.7 ± 0.6, 9.9 ± 0.6, 15.3 ± 0.6, 18.2 ± 0.6

---

C[C@H]1[C@@H]2CN(CO2)[C@]1(C)F < CC1=C(C)N(C)C(F)OC1 < CC1=COCN(C)C1(C)F < C=C(F)/C(C)=C\OCNC
0.0, 0.6 ± 0.7, 3.2 ± 0.7, 27.0 ± 0.7

---

C=C(Br)/C=C(/Cl)CC < C=C(Br)/C(=C/Cl)CC < CCC1=C(Br)CC1Cl < C=C=C(CC)C(Cl)Br
0.0, 0.4 ± 0.6, 2.9 ± 0.6, 14.7 ± 0.6

---

C[Si@@]1(N)ONCC[C@@H]1Cl < CC[C@H](Cl)[Si@]1(N)ON1C < CC[C@H](Cl)[Si@](C)(N)N=O
0.0, 24.1 ± 2.1, 45.4 ± 2.1

---

CC1(C)O[SiH2]CC(N)=NC1O < CC1(C)O[C@H]([SiH3])C(=N)N[C@@H]1O ≈ CC1(C)O[C@H]([SiH3])C(N)=N[C@@H]1O < CC(C)(C=O)OC([SiH3])C(=N)N < CC(C)=C(O)/N=C(/N)C(O)[SiH3]
0.0, 44.3 ± 0.8, 44.3 ± 0.8, 54.8 ± 0.8, 55.7 ± 0.8

---

N[C@@H]1N[C@H](Br)[C@](N)(F)C=C1F < N[C@H]1C(F)=C[C@@](N)(F)CN1Br < N/C=C(\F)CC(N)(F)/C=N/Br < C=C(F)C(N)N(Br)CC(=N)F
0.0, 22.8 ± 0.8, 28.1 ± 0.8, 37.9 ± 0.8

---

CC1(CBr)CC(=O)C1 < CCC1(Br)CC(=O)C1 < CCC(C)(Br)C=C=O < O[C@@]12CC[C@@](Br)(C1)C2 < CCC1(Br)C=C(O)C1
0.0, 0.8 ± 0.6, 1.2 ± 0.6, 3.3 ± 0.6, 12.5 ± 0.6

---

CC1CCN=C1N < CC1(C=N)CCN1 ≈ CC1(CN)CC=N1 < C[C@]12CCN1[C@@H]2N
0.0, 33.7 ± 0.5, 33.7 ± 0.5, 47.6 ± 0.5